Computed activation energies (gas phase, electronic energies; ±1.2 kJ/mol)

{"reactant": "C1NC[SiH2]1", "reactions_kj_mol": [{"product": "C1[NH2+]C[SiH-]1", "barrier": 229, "type": "hydrogen shift"}, {"product": "C1=[SiH]CN1.[H][H]", "barrier": 365, "type": "loss of hydrogen"}]}